Calculated start, saddle point and product (gas phase, no zero-point energy; from a machine-learned potential, ±3 kJ/mol)

C=CC(S/C=C\F)C(C)(C)C → CC(C)(C)/C=C/CC(F)C=S ([3,3] sigmatropic shift)

Reactant (Å):
C 2.296 -0.212 1.411
C 1.209 -0.730 0.840
C 0.225 0.076 0.059
S 0.257 -0.481 -1.692
C 1.863 0.055 -2.111
C 2.266 0.268 -3.358
C -1.225 0.020 0.599
C -1.818 -1.384 0.493
C -1.198 0.447 2.067
C -2.100 1.003 -0.177
F 1.438 0.110 -4.402
H 2.997 -0.828 1.955
H 2.507 0.849 1.352
H 1.023 -1.796 0.901
H 0.537 1.123 0.058
H 2.582 0.175 -1.312
H 3.263 0.561 -3.645
H -1.859 -1.728 -0.541
H -1.242 -2.109 1.069
H -2.835 -1.383 0.885
H -0.621 -0.250 2.676
H -2.214 0.483 2.458
H -0.757 1.438 2.179
H -1.685 2.011 -0.129
H -2.191 0.725 -1.225
H -3.100 1.028 0.257

Transition state (Å), 104 kJ/mol above it:
C 2.482 -0.254 0.022
C 1.163 -0.595 0.298
C 0.133 0.351 0.230
S -0.017 0.573 -2.027
C 1.625 0.756 -2.267
C 2.505 -0.287 -2.026
C -1.278 0.049 0.712
C -1.755 -1.334 0.276
C -1.238 0.113 2.246
C -2.257 1.110 0.212
F 2.107 -1.560 -2.224
H 3.253 -1.004 0.139
H 2.804 0.767 0.183
H 0.899 -1.645 0.305
H 0.430 1.386 0.381
H 2.072 1.744 -2.273
H 3.568 -0.175 -2.192
H -1.706 -1.441 -0.807
H -1.162 -2.128 0.727
H -2.789 -1.477 0.592
H -0.554 -0.634 2.648
H -2.234 -0.074 2.650
H -0.911 1.095 2.588
H -1.898 2.114 0.446
H -2.404 1.048 -0.865
H -3.225 0.975 0.696

Product (Å), at -14 kJ/mol:
C 2.307 -0.253 -0.731
C 0.968 -0.602 -0.160
C 0.248 0.236 0.586
S 0.024 0.547 -3.667
C 1.333 0.809 -2.773
C 2.290 -0.223 -2.260
C -1.125 -0.003 1.154
C -1.649 -1.398 0.838
C -1.062 0.189 2.672
C -2.073 1.044 0.557
F 1.976 -1.477 -2.730
H 3.060 -0.986 -0.436
H 2.633 0.724 -0.368
H 0.581 -1.580 -0.415
H 0.667 1.216 0.812
H 1.598 1.820 -2.460
H 3.288 0.025 -2.633
H -1.729 -1.557 -0.237
H -0.998 -2.169 1.254
H -2.641 -1.525 1.272
H -0.406 -0.551 3.130
H -2.057 0.085 3.109
H -0.685 1.181 2.924
H -1.717 2.054 0.762
H -2.150 0.923 -0.523
H -3.069 0.941 0.990

Changing bonds at start, saddle and product (Å; atoms numbered as listed): C3–S4 1.84, 2.27, 4.27; C1–C6 4.79, 2.05, 1.53